Easiest reactions found, calculated (gas phase, electronic energies; reactants and products apart; closed-shell steps only; machine-learned potential)

Reactions of CS/C(C)=C(/CN)SF
1. C=C(SC)C(=S)CN.F; activation energy 194 ± 3 kJ/mol, reaction energy 3 ± 3 kJ/mol  (loss of hydrogen fluoride)
2. CSC(C)(F)C(=S)CN; activation energy 195 ± 3 kJ/mol, reaction energy -49 ± 3 kJ/mol  ([1,3] shift of a group)
3. CS[C@H](C)[C@@]1(SF)CN1; activation energy 324 ± 3 kJ/mol, reaction energy 52 ± 3 kJ/mol

Reactions of CC1=CCOC1(C)S
1. Cc1ccoc1C.S; activation energy 150 ± 2 kJ/mol, reaction energy 11 ± 2 kJ/mol  (loss of hydrogen sulfide)
2. CC(=S)/C(C)=C\CO; activation energy 150 ± 2 kJ/mol, reaction energy 43 ± 2 kJ/mol
3. C=C1OCC=C1C.S; activation energy 191 ± 2 kJ/mol, reaction energy 67 ± 2 kJ/mol  (loss of hydrogen sulfide)
4. C[C@]12CCO[C@@]1(C)S2; activation energy 228 ± 3 kJ/mol, reaction energy -22 ± 2 kJ/mol
5. C=CC(C)(S)C(C)=O; activation energy 230 ± 2 kJ/mol, reaction energy 5 ± 2 kJ/mol
6. C=C(S)/C(C)=C\CO; activation energy 284 ± 2 kJ/mol, reaction energy 65 ± 2 kJ/mol
7. C.Cc1ccoc1S; activation energy 305 ± 2 kJ/mol, reaction energy 21 ± 2 kJ/mol  (loss of methane)

Reactions of B[C@](C)(O)C[C@H](P)C=C
1. [BH3-][C@@H](C(C)=[OH+])[C@H](P)C=C; activation energy 96 ± 3 kJ/mol, reaction energy 61 ± 3 kJ/mol
2. B[C@@]1(C)C[C@H](P)[C@@H](C)O1; activation energy 247 ± 3 kJ/mol, reaction energy -43 ± 3 kJ/mol

Reactions of COC1=NC[C@H](C)[C@@H]1P(C)Cl
1. COC1=CC(C)C=N1.CPCl; activation energy 270 ± 4 kJ/mol, reaction energy 149 ± 3 kJ/mol
2. COC1=C(P(C)Cl)C(C)CN1; activation energy 375 ± 3 kJ/mol, reaction energy 49 ± 3 kJ/mol
3. CC/C=N\C(=C\P(C)Cl)OC; activation energy 405 ± 3 kJ/mol, reaction energy 114 ± 3 kJ/mol
4. C=N/C(OC)=C(\CC)P(C)Cl; activation energy 432 ± 3 kJ/mol, reaction energy 123 ± 3 kJ/mol
5. C/C=C(\C(=N/C)OC)P(C)Cl; activation energy 437 ± 3 kJ/mol, reaction energy 79 ± 3 kJ/mol

Reactions of C=C1SC1(N)NC=N
1. C=C([S-])/C(N)=[NH+]/C=N; activation energy 18 ± 2 kJ/mol, reaction energy -75 ± 2 kJ/mol  (ring opening)
2. C=C1[NH+]=CNC1(N)[S-]; activation energy 150 ± 2 kJ/mol, reaction energy -20 ± 2 kJ/mol  ([1,5] shift of a group)

Reactions of C=C/N=C1\C=CC(N)N1
1. C=CNC1=NC(N)C=C1; activation energy 209 ± 3 kJ/mol, reaction energy -7 ± 3 kJ/mol  ([1,3] hydrogen shift)
2. C=C[N-]C1=CCC(N)=[NH+]1; activation energy 212 ± 3 kJ/mol, reaction energy 105 ± 3 kJ/mol  ([1,2] hydrogen shift)
3. C=C/N=C1\C=CC=N1.N; activation energy 224 ± 3 kJ/mol, reaction energy 86 ± 3 kJ/mol  (loss of ammonia)
4. C=C/N=C(N)\C=C/C=N; activation energy 267 ± 3 kJ/mol, reaction energy 50 ± 3 kJ/mol
5. C=CNc1ccc(N)[nH]1; activation energy 352 ± 3 kJ/mol, reaction energy -22 ± 3 kJ/mol  ([1,5] hydrogen shift)

Reactions of CNCC(O)Cl.S=CC1=CC1
1. CN(CC(O)Cl)SCC1=CC1; activation energy 158 ± 3 kJ/mol, reaction energy -27 ± 3 kJ/mol  (addition)
2. CNCC(Cl)OSC=C1CC1; activation energy 222 ± 3 kJ/mol, reaction energy -61 ± 3 kJ/mol  (addition)
3. CNCC(Cl)OSCC1=CC1; activation energy 226 ± 3 kJ/mol, reaction energy 3 ± 3 kJ/mol  (addition)

Reactions of CN(Cl)CC(C)(C)C
1. C/N=C/C(C)(C)C.Cl; activation energy 211 ± 9 kJ/mol, reaction energy -61 ± 2 kJ/mol  (loss of hydrogen chloride)
2. C=NCC(C)(C)C.Cl; activation energy 219 ± 9 kJ/mol, reaction energy -47 ± 2 kJ/mol  (loss of hydrogen chloride)
3. CNC(Cl)C(C)(C)C; activation energy 235 ± 2 kJ/mol, reaction energy -127 ± 2 kJ/mol
4. CC(C)(C)CNCCl; activation energy 278 ± 2 kJ/mol, reaction energy -122 ± 2 kJ/mol